Partners for C=C/C=C/c1cccs1: lowest computed barriers found (gas phase, electronic energies; relative to separate molecules; closed-shell steps only; from a machine-learned potential)

ozone: C(=C\C1COOO1)/c1cccs1, barrier 3.0 ± 0.9 kcal/mol, ΔE -51.5 ± 0.8 kcal/mol
dimethylborane: CB(C)CC/C=C/c1cccs1, barrier 5.4 ± 0.8 kcal/mol, ΔE -28.5 ± 0.8 kcal/mol
formonitrile oxide: C1=NOC(/C=C/c2cccs2)C1, barrier 13.2 ± 0.8 kcal/mol, ΔE -41.5 ± 0.8 kcal/mol
methylborane: CBC/C=C\Cc1cccs1, barrier 17.1 ± 0.8 kcal/mol, ΔE -27.8 ± 0.8 kcal/mol
borane: BC1C=CS/C1=C/CC=C, barrier 18.2 ± 0.7 kcal/mol, ΔE -14.5 ± 0.7 kcal/mol
1-methoxybutadiene: CO/C=C\[C@H]1CC=C[C@@H](c2cccs2)C1, barrier 24.5 ± 1.1 kcal/mol, ΔE -35.1 ± 1.1 kcal/mol
hydrogen chloride: C/C=C\C(Cl)c1cccs1, barrier 25.0 ± 0.7 kcal/mol, ΔE -9.2 ± 0.7 kcal/mol
hydrogen cyanide: C1=CC(c2cccs2)C=NC1, barrier 28.7 ± 0.8 kcal/mol, ΔE -18.1 ± 0.8 kcal/mol
imidazole: C1=C[C@H](c2cccs2)[C@@H]2NC=N[C@@H]2C1, barrier 29.3 ± 1.0 kcal/mol, ΔE -17.5 ± 1.0 kcal/mol
formic acid: C/C=C\C(OC=O)c1cccs1, barrier 33.0 ± 0.9 kcal/mol, ΔE -6.9 ± 0.8 kcal/mol
aniline: NC1=C[C@H]2[C@H](c3cccs3)C=CC[C@H]2C=C1, barrier 35.2 ± 1.2 kcal/mol, ΔE -4.4 ± 1.1 kcal/mol
trimethylphosphine: CP(C)CC/C=C\Cc1cccs1, barrier 57.6 ± 2.2 kcal/mol, ΔE -14.0 ± 0.9 kcal/mol
ethanol: OCCC/C=C\Cc1cccs1, barrier 64.4 ± 0.8 kcal/mol, ΔE -14.5 ± 0.8 kcal/mol